Lowest calculated barriers found (electronic energies, gas phase; products apart; closed-shell steps only)

**C=C(C)C[C@@](O)(F)[C@@H](Cl)CC**
- C=C(C)CC(=O)C(Cl)CC.F: barrier 45.4 ± 0.8 kcal/mol; reaction energy 12.0 ± 0.8 kcal/mol  (loss of hydrogen fluoride)
- C=C(C)CC(=O)F.CCCCl: barrier 92.1 ± 0.8 kcal/mol; reaction energy 7.9 ± 0.8 kcal/mol

**C/N=C1\CCNC=C1S**
- C/N=C1\CCNCC1=S: barrier 65.3 ± 0.6 kcal/mol; reaction energy 12.5 ± 0.6 kcal/mol  ([1,3] hydrogen shift)
- CNC1=C(S)C=NCC1: barrier 74.1 ± 0.6 kcal/mol; reaction energy -0.7 ± 0.6 kcal/mol  ([1,5] hydrogen shift)
- C=C.CN=C=C(S)C=N: barrier 74.5 ± 0.6 kcal/mol; reaction energy 49.5 ± 0.6 kcal/mol  (retro-[4+2] cycloaddition)
- C=[NH+]/C=C(/[S-])C(=C)NC: barrier 82.7 ± 2.1 kcal/mol; reaction energy 31.9 ± 0.6 kcal/mol
- CNC1=CCN[C@@H]2S[C@H]12: barrier 85.9 ± 0.7 kcal/mol; reaction energy 10.6 ± 0.6 kcal/mol
- C=C/C(=N\C)C(S)C=N: barrier 88.3 ± 0.7 kcal/mol; reaction energy 21.6 ± 0.6 kcal/mol
- C=NC1=C(S)CNCC1: barrier 97.2 ± 0.7 kcal/mol; reaction energy 8.6 ± 0.6 kcal/mol  ([1,5] hydrogen shift)